Computed reactions, easiest found (electronic energies, gas phase; products apart; closed-shell steps only)

# N#CCC(N)(O)c1ccccc1
  N.N#CCC(=O)c1ccccc1   barrier 166 ± 4 kJ/mol, energy change 37 ± 4 kJ/mol  (loss of ammonia)
  C=C=N.NC(=O)c1ccccc1   barrier 181 ± 4 kJ/mol, energy change 99 ± 4 kJ/mol
  CC#N.NC(=O)c1ccccc1   barrier 218 ± 4 kJ/mol, energy change -17 ± 4 kJ/mol
  N#CCC(=N)c1ccccc1.O   barrier 242 ± 4 kJ/mol, energy change 54 ± 4 kJ/mol  (loss of water)
  N#CCC(N)=O.c1ccccc1   barrier 320 ± 4 kJ/mol, energy change 1 ± 4 kJ/mol
  N#CCC(=N)O.c1ccccc1   barrier 405 ± 4 kJ/mol, energy change 53 ± 4 kJ/mol

# NC(O)CC(F)(F)F
  N.O=CCC(F)(F)F   barrier 170 ± 2 kJ/mol, energy change 55 ± 2 kJ/mol  (loss of ammonia)
  N=CCC(F)(F)F.O   barrier 244 ± 2 kJ/mol, energy change 58 ± 2 kJ/mol  (loss of water)
  [NH3+]C(O)[CH-]C(F)(F)F   barrier 260 ± 2 kJ/mol, energy change 226 ± 2 kJ/mol  ([1,3] hydrogen shift)
  CC(F)(F)F.NC=O   barrier 279 ± 3 kJ/mol, energy change -11 ± 2 kJ/mol
  F.NC(O)C=C(F)F   barrier 322 ± 2 kJ/mol, energy change 137 ± 2 kJ/mol  (loss of hydrogen fluoride)
  NC(=O)CC(F)(F)F.[H][H]   barrier 337 ± 2 kJ/mol, energy change 40 ± 2 kJ/mol  (loss of hydrogen)

# N#C/N=C(/Cl)Br
  [C-]#[N+]/N=C(/Cl)Br   barrier 336 ± 2 kJ/mol, energy change 174 ± 2 kJ/mol  ([1,2] shift of a group)

# NC(O)(O)C[SiH3]
  C=C(N)O.O[SiH3]   barrier 126 ± 2 kJ/mol, energy change -4 ± 2 kJ/mol
  NC(=O)C[SiH3].O   barrier 150 ± 2 kJ/mol, energy change -19 ± 2 kJ/mol  (loss of water)
  N.O=C(O)C[SiH3]   barrier 153 ± 2 kJ/mol, energy change -19 ± 2 kJ/mol  (loss of ammonia)
  C[SiH3].NC(=O)O   barrier 273 ± 2 kJ/mol, energy change -47 ± 2 kJ/mol
  N/C(O)=C/[SiH3].O   barrier 277 ± 2 kJ/mol, energy change 58 ± 2 kJ/mol  (loss of water)

# CN1CC(=C=O)C1O
  CN(C=O)CC=C=O   barrier 181 ± 3 kJ/mol, energy change -123 ± 2 kJ/mol
  CNCC(=C=O)C=O   barrier 215 ± 2 kJ/mol, energy change -88 ± 2 kJ/mol

# COP(OC)OCCCO
  C=CCO.COP(O)OC   barrier 303 ± 3 kJ/mol, energy change 73 ± 3 kJ/mol
  C=CCOP(OC)OC.O   barrier 307 ± 3 kJ/mol, energy change 68 ± 3 kJ/mol  (loss of water)
  COPOC.O=CCCO   barrier 362 ± 3 kJ/mol, energy change 161 ± 3 kJ/mol
  C=O.CCOP(OC)OC   barrier 408 ± 3 kJ/mol, energy change 89 ± 3 kJ/mol  (loss of formaldehyde)

# CN[C@@H](S)O[C@@H](C)CO
  C[NH2+][C@@H]([S-])O[C@@H](C)CO   barrier 137 ± 3 kJ/mol, energy change 60 ± 3 kJ/mol  ([1,3] hydrogen shift)
  CC(S)CO.CNC=O   barrier 272 ± 3 kJ/mol, energy change -38 ± 3 kJ/mol
  C/C=C\O.CNC(O)S   barrier 306 ± 3 kJ/mol, energy change 65 ± 3 kJ/mol

# CCP1COC1=O
  C=PCC.O=C=O   barrier 172 ± 2 kJ/mol, energy change -43 ± 2 kJ/mol  (retro-[2+2] cycloaddition)
  C=O.CCP=C=O   barrier 182 ± 2 kJ/mol, energy change 116 ± 2 kJ/mol  (retro-[2+2] cycloaddition)
  CCP1CO1.[C-]#[O+]   barrier 229 ± 2 kJ/mol, energy change 56 ± 2 kJ/mol  (loss of carbon monoxide)
  C=C.OC1=PCO1   barrier 268 ± 2 kJ/mol, energy change 196 ± 2 kJ/mol  (loss of ethylene)

# CC(=O)CC(N)(O)C(C)(C)C
  CC(=O)CC(=O)C(C)(C)C.N   barrier 156 ± 3 kJ/mol, energy change 39 ± 3 kJ/mol  (loss of ammonia)
  CC(=O)CC(=N)C(C)(C)C.O   barrier 219 ± 3 kJ/mol, energy change 62 ± 3 kJ/mol  (loss of water)
  C=C(O)CC(N)(O)C(C)(C)C   barrier 306 ± 3 kJ/mol, energy change 47 ± 3 kJ/mol  ([1,3] hydrogen shift)
  CC(=O)CC(N)=O.CC(C)C   barrier 338 ± 3 kJ/mol, energy change -4 ± 3 kJ/mol
  C=C=O.CC(C)(C)C(C)(N)O   barrier 394 ± 3 kJ/mol, energy change 128 ± 3 kJ/mol  (loss of ketene)
  C.CC(=O)CC(=N)C(C)(C)O   barrier 485 ± 3 kJ/mol, energy change 81 ± 3 kJ/mol  (loss of methane)

# Cc1ccc(CC(N)(O)CCl)cc1
  Cc1ccc(CC(=O)CCl)cc1.N   barrier 165 ± 4 kJ/mol, energy change 49 ± 4 kJ/mol  (loss of ammonia)
  Cc1ccc(CC(=N)CCl)cc1.O   barrier 237 ± 4 kJ/mol, energy change 60 ± 4 kJ/mol  (loss of water)
  CCl.Cc1ccc(CC(N)=O)cc1   barrier 310 ± 4 kJ/mol, energy change 2 ± 4 kJ/mol  (loss of chloromethane)
  CC1=C[C@@H]2N[C@@](O)(CCl)C[C@H]2C=C1   barrier 388 ± 4 kJ/mol, energy change 125 ± 4 kJ/mol

# C/C=N/OC#N
  CC#N.N=C=O   barrier 55 ± 2 kJ/mol, energy change -242 ± 2 kJ/mol  (loss of isocyanic acid)
  C=CNN=C=O   barrier 282 ± 2 kJ/mol, energy change -80 ± 2 kJ/mol

# CC[C@@H]1O[C@@H]2NC[C@H]12
  CC/C=C\CNC=O   barrier 143 ± 2 kJ/mol, energy change -161 ± 2 kJ/mol
  C1=CNC1.CCC=O   barrier 157 ± 2 kJ/mol, energy change 53 ± 2 kJ/mol  (retro-[2+2] cycloaddition)